Lowest calculated barriers found (gas phase, electronic energies; relative to the pair in contact; products in contact; ±0.6 kcal/mol)

C=C(C)CC(=O)SC.[OH-]

| product | barrier (kcal/mol) | reaction energy (kcal/mol) | kind |
|---|---|---|---|
| C=C([CH2-])CC(=O)SC.O | 5.2 | -1.8 | hydrogen transfer between molecules |
| C=C(C)CC(=O)[S-].CO | 48.7 | -34.1 | substitution at carbon |


CSC(=O)COC(C)=O.[OH-]

| product | barrier (kcal/mol) | reaction energy (kcal/mol) | kind |
|---|---|---|---|
| CS/C([O-])=C\OC(C)=O.O | 1.5 | -24.3 | hydrogen transfer between molecules |
| C=C([O-])OCC(=O)SC.O | 1.7 | -20.0 | hydrogen transfer between molecules |


CSC(=O)CCN.[OH-]

| product | barrier (kcal/mol) | reaction energy (kcal/mol) | kind |
|---|---|---|---|
| CS/C([O-])=C/CN.O | 0.5 | -19.0 | hydrogen transfer between molecules |
| O.[CH2-]SC(=O)CCN | 15.1 | 6.8 | hydrogen transfer between molecules |
| CO.NCCC(=O)[S-] | 55.5 | -27.5 | substitution at carbon |